Calculated relative energies of isomers, eV (gas phase, electronic energies; best shapes found; machine-learned potential, ±0.02 eV)

| isomer | energy |
|---|---|
| CCCC(=O)C(Br)Br | 0.00 |
| BrC(Br)C1CCCO1 | 0.14 |
| C=CCC(O)C(Br)Br | 0.57 |
| OCC/C=C/C(Br)Br | 0.66 |
| OCC/C=C\C(Br)Br | 0.67 |
| OCCCC=C(Br)Br | 0.74 |